Isomers by computed energy, kcal/mol (gas phase, electronic energies; best shapes found)

CO/C=C1/C(=O)SC1C < C/C=C1/C(=S)OC1OC < C[C@H]1CO[C@@H]2OC(S)=C21
0.0, 17.1 ± 0.6, 34.1 ± 0.6

---

CCCC1=NCC(C)O1 < C=CCNC(=O)CCC < CC/C=C1\NCC(C)O1 < CCC=C=NCC(C)O
0.0, 2.7 ± 0.6, 15.1 ± 0.6, 32.2 ± 0.6

---

C#C/C(=C/NCO)C(C)=S < C#CC(/C=N\CO)=C(\C)S < C=C1/C(=C(\C)S)C1/N=C\O
0.0, 14.9 ± 0.7, 18.9 ± 0.7

---

O=C=C/C=C/CO < O=C=C/C=C\CO < O=C1C=C(CO)C1 < O=C1[C@H]2C(CO)[C@H]12 < O[C@@H]1[C@@H]2[C@H]3[C@@H]2[C@]31O
0.0, 1.1 ± 0.3, 1.2 ± 0.3, 24.9 ± 0.3, 50.7 ± 0.3

---

N=[B-](/N=C(/Cl)Br)NC(=[NH2+])CN < N[C]N[B-]12NN1C(Cl)(Br)C[NH2+]2 < NCC(=[NH2+])N[B-]12NN1C2(Cl)Br < NC/C([NH3+])=N\[B-]12NN1C2(Cl)Br
0.0, 39.0 ± 0.8, 50.5 ± 0.8, 96.2 ± 0.8

---

CC(O)C(=O)C(=O)S < CC(O)C(=O)C(O)=S < C[C@H]1O[C@]1(O)C(=O)S < C[C@H]1O[C@](O)(S)C1=O
0.0, 3.1 ± 0.6, 15.0 ± 0.6, 19.4 ± 0.6